Ring closure (ring of 5), calculated (electronic energies, gas phase; closed-shell steps only; from a machine-learned potential)

(barrier, reaction energy; kJ/mol)
C=C/C=C\[O-] | C1=COC[CH-]1 | 214 ± 1 | 205 ± 8
C=C/C(=C(\O)C=O)C(S)C=S | O=CC(=[OH+])C1=CC[C@@H]([S-])[C@@H]1S | 132 ± 9 | 56 ± 9
NN=C=C=NC1=C(N)C1 | N/N=C1/[C]N=C2CC21N | 198 ± 4 | 59 ± 9
C=C(C)/C=C\[O-] | C[C-]1C=COC1 | 217 ± 1 | 185 ± 8
C=C=NC(=C=CBr)CC | CC[C-]1[N+]#CC/C1=C/Br | 148 ± 3 | 101 ± 9
S=C1CN=C=CC=N1 | C1=CC2=NCC(=N1)S2 | 205 ± 2 | 168 ± 2
N#Cc1ccc(/C=C\[O-])cc1 | N#CC1=CC2OC=CC2=C[CH-]1 | 195 ± 4 | 194 ± 3